Loss of formic acid, calculated (gas phase, no zero-point energy; products apart; closed-shell steps only; from a machine-learned potential)

(reaction energy, barrier; kcal/mol)
C/C=N\C(C(C)=S)C(O)O → C/C=N\C=C(\C)S.O=CO: 0 ± 1, 32 ± 1
CC1CN1OC=O → CC1C=N1.O=CO: -9 ± 1, 45 ± 1
CC1CN1OC=O → CC1=NC1.O=CO: -14 ± 1, 45 ± 1
C/C=N\C(C(C)=S)C(O)O → CC/N=C/C(C)=S.O=CO: -1 ± 1, 48 ± 1
C=C=C(Cl)OCO → CC#CCl.O=CO: -9 ± 1, 48 ± 1
CCN(CN)OCO → CCNCN.O=CO: -34 ± 1, 61 ± 2
CO[C@H](C)[C@H](Br)COCO → CO[C@H](C)[C@@H](C)Br.O=CO: -13 ± 1, 87 ± 2